Calculated barriers (gas phase, no zero-point energy; closed-shell steps only; machine-learned potential, ±4 kJ/mol)

O=C(COc1c[cH:3]cc[cH:4]1)/[CH:2]=[CH:1]\CCl → O=C1COC2=C[C@@H:3]3C=C[C@H:4]2[C@H:1](CCl)[C@H:2]13 (rearrangement): formed C1–C4, C2–C3; Ea = 256 kJ/mol